Isomers, calculated energies in eV (gas phase, no zero-point energy; best shapes found; machine-learned potential, ±0.019 eV)

isomer,energy
C[C@H](O)[C@H]1CNSC1,0.00
C[C@H](O)[C@@H]1CNSC1,0.02
C=C(CSN)C(C)O,0.42
C[C@H]1O[C@]1(C)CSN,0.74
C[C@H]1O[C@@]1(C)CSN,0.77

isomer,energy
C=CNC(C)=O,0.00
C/C=N/C(C)=O,0.23
C/C=N\C(C)=O,0.29
C=C/N=C(\C)O,0.54
C=COC(C)=N,0.82
C=CNC(=C)O,1.09